Computed reactions and their energies (electronic energies, gas phase; relative to separate molecules; products apart, ions in contact; from a machine-learned potential)

OC/C(C#[N:1])=N/[OH:2]>>OCC(=C=[NH:1])N=[O:2]
broken O2–H3; formed N1–H3
energy change 132 ± 2 kJ/mol

OC/[C:3](=N/O)[C:2]#[N:1]>>OC/[C:3](=N/O)[N+:1]#[C-:2]
broken C2–C3; formed N1–C3
energy change 83 ± 2 kJ/mol

N#C/C(CO)=[N:1]\[OH:2]>>N#C/C(CO)=[NH+:1]\[O-:2]
broken O2–H3; formed N1–H3
energy change 42 ± 2 kJ/mol

O/N=[C:2](\C#[N:1])[CH2:3][OH:4]>>ON=[C:2]=C=[NH:1].[CH2:3]=[O:4]
broken C2–C3, O4–H5; formed N1–H5
energy change 267 ± 2 kJ/mol

---

FC1C[C:1]1=S.O=C1N2NC=C2[CH2:2]1>>F[C@@H]1C[C@H:1]1[S-].O=C1N2[NH+]=CC2=[CH:2]1
broken C2–H3; formed C1–H3
energy change 98 ± 9 kJ/mol